Calculated reactions, lowest barriers found (electronic energies, gas phase; products apart; machine-learned potential, ±0.6 kcal/mol)

Start: COC1C=C(C)C=C1F
1. COC1=C(F)C=C(C)C1; reaction energy -6 kcal/mol; activation energy 32 kcal/mol  ([1,5] hydrogen shift)
2. COC1=CC(C)=CC1F; reaction energy -6 kcal/mol; activation energy 36 kcal/mol  ([1,5] hydrogen shift)
3. COC1(F)C=CC(C)=C1; reaction energy -8 kcal/mol; activation energy 47 kcal/mol  ([1,5] shift of a group)
4. C=O.CC1C=CC(F)=C1; reaction energy +6 kcal/mol; activation energy 47 kcal/mol  (loss of formaldehyde)
5. C=O.CC1=CC=C(F)C1; reaction energy +5 kcal/mol; activation energy 50 kcal/mol  (loss of formaldehyde)